Computed reactant, transition state and product (gas phase, electronic energies; ±0.6 kcal/mol)

NCC(=C=O)O/C=N\N → N=N[C@@H]1O[C@@H](CN)C1=O

Start (Å)
N -2.666 -0.993 -0.614
C -1.217 -0.945 -0.600
C -0.627 0.363 -0.148
C -1.364 1.402 0.207
O -2.022 2.317 0.506
O 0.756 0.516 -0.165
C 1.392 0.073 0.974
N 2.650 -0.012 1.052
N 3.364 0.273 -0.101
H -3.053 -0.840 0.307
H -3.055 -0.298 -1.236
H -0.846 -1.743 0.046
H -0.847 -1.158 -1.603
H 0.757 -0.180 1.812
H 4.287 0.573 0.167
H 2.912 0.962 -0.692

Saddle point (Å), 48.7 kcal/mol above the start
N -2.023 0.030 -1.565
C -1.015 -0.923 -1.120
C -0.108 -0.360 -0.067
C -0.406 0.390 1.085
O -1.147 1.185 1.582
O 0.910 -1.201 0.565
C 1.102 -0.256 1.595
N 2.040 0.757 1.309
N 2.122 0.927 0.059
H -2.566 0.354 -0.775
H -1.577 0.848 -1.959
H -1.524 -1.807 -0.729
H -0.433 -1.250 -1.982
H 1.220 -0.660 2.591
H 2.665 1.742 -0.208
H 1.161 0.531 -0.470

Product (Å), -1.9 kcal/mol from the start
N -2.319 -0.269 -1.376
C -1.164 -1.017 -0.913
C -0.023 -0.129 -0.451
C -0.202 0.548 0.902
O -1.038 1.209 1.431
O 1.106 -0.851 0.105
C 1.127 -0.117 1.319
N 2.176 0.889 1.478
N 2.822 1.090 0.437
H -2.645 0.367 -0.659
H -2.091 0.284 -2.190
H -1.464 -1.667 -0.091
H -0.803 -1.660 -1.714
H 1.134 -0.746 2.207
H 3.505 1.822 0.665
H 0.300 0.557 -1.239

Changing bonds at start, saddle and product (Å; atoms numbered as listed): N9–H16 1.01, 1.17, 3.07; C3–H16 3.63, 1.60, 1.09; C4–C7 3.15, 1.72, 1.54


CSCCC(C)CN → C=CC(C)CN.CS (loss of methanethiol)

Start (Å)
C 0.405 -2.096 2.905
S 0.759 -2.063 1.142
C -0.555 -0.938 0.616
C -0.489 -0.692 -0.896
C 0.257 0.572 -1.329
C 1.702 0.596 -0.844
C -0.456 1.857 -0.897
N -1.810 2.065 -1.395
H 1.101 -2.795 3.362
H -0.613 -2.438 3.088
H 0.549 -1.113 3.350
H -1.508 -1.392 0.888
H -0.464 -0.005 1.175
H -0.029 -1.560 -1.375
H -1.508 -0.649 -1.286
H 0.265 0.566 -2.425
H 2.227 1.463 -1.248
H 1.750 0.652 0.244
H 2.238 -0.302 -1.145
H 0.148 2.708 -1.218
H -0.490 1.910 0.193
H -2.427 1.328 -1.083
H -1.820 2.044 -2.407

Saddle point (Å), 67.5 kcal/mol above the start
C 1.046 -3.440 2.119
S 0.127 -2.049 1.402
C -1.283 0.119 0.976
C -0.841 -0.170 -0.327
C 0.177 0.738 -1.014
C 1.457 0.904 -0.204
C -0.424 2.115 -1.319
N -1.629 2.149 -2.135
H 2.055 -3.467 1.716
H 0.547 -4.390 1.951
H 1.117 -3.257 3.192
H -2.211 -0.284 1.352
H -0.726 0.771 1.634
H -0.189 -1.250 -0.096
H -1.612 -0.574 -0.980
H 0.433 0.265 -1.968
H 2.166 1.529 -0.746
H 1.260 1.385 0.755
H 1.923 -0.058 0.003
H 0.336 2.720 -1.819
H -0.646 2.612 -0.372
H -2.383 1.652 -1.680
H -1.470 1.696 -3.025

Product (Å), +18.5 kcal/mol from the start
C 1.804 -3.863 1.515
S 0.764 -2.406 1.781
C -1.553 0.118 1.175
C -1.341 0.358 -0.119
C -0.130 1.014 -0.715
C 0.931 1.377 0.312
C -0.523 2.266 -1.520
N -1.435 2.079 -2.640
H 2.489 -3.712 0.686
H 1.200 -4.750 1.349
H 2.379 -3.996 2.427
H -2.467 -0.355 1.506
H -0.827 0.372 1.935
H 0.128 -2.428 0.606
H -2.111 0.062 -0.825
H 0.305 0.305 -1.432
H 1.793 1.829 -0.176
H 0.537 2.099 1.030
H 1.271 0.501 0.863
H 0.391 2.721 -1.906
H -0.971 2.991 -0.837
H -2.335 1.749 -2.322
H -1.074 1.385 -3.280

Bond lengths, start to saddle to product (Å; atoms in order): S2–C3 1.81, 2.62, 3.48; C4–H14 1.09, 1.28, 3.23; S2–H14 2.69, 1.73, 1.34


CN[C@H](O)[C@@H](O)C=N → CN.N=CC(O)C=O (loss of methylamine)

Start (Å)
C 1.015 0.947 1.949
N 0.935 0.129 0.744
C -0.257 -0.669 0.637
O 0.066 -2.050 0.525
C -1.109 -0.311 -0.584
O -1.603 0.993 -0.436
C -0.311 -0.450 -1.848
N -0.138 0.584 -2.567
H 0.996 0.301 2.825
H 1.962 1.484 1.950
H 0.200 1.670 2.032
H 1.042 0.718 -0.072
H -0.875 -0.521 1.527
H 1.005 -2.096 0.725
H -1.931 -1.034 -0.625
H -1.318 1.474 -1.227
H 0.085 -1.437 -2.077
H 0.411 0.383 -3.397

Saddle point (Å), 34.7 kcal/mol above the start
C 1.082 0.851 1.982
N 0.892 0.102 0.739
C -0.368 -0.754 0.629
O 0.252 -1.958 0.510
C -1.196 -0.316 -0.580
O -1.547 1.041 -0.444
C -0.427 -0.557 -1.846
N -0.121 0.448 -2.564
H 0.957 0.165 2.815
H 2.086 1.266 2.009
H 0.352 1.654 2.058
H 1.017 0.695 -0.078
H -0.957 -0.590 1.543
H 1.267 -1.045 0.631
H -2.089 -0.948 -0.598
H -1.267 1.469 -1.266
H -0.157 -1.587 -2.063
H 0.398 0.175 -3.393

Product (Å), +10.3 kcal/mol from the start
C 1.252 1.106 1.772
N 1.412 0.290 0.569
C -0.929 -1.328 0.650
O -0.703 -2.509 0.574
C -1.449 -0.534 -0.541
O -1.647 0.809 -0.207
C -0.535 -0.695 -1.719
N -0.168 0.349 -2.343
H 1.327 0.467 2.650
H 1.984 1.911 1.875
H 0.256 1.546 1.762
H 1.336 0.866 -0.258
H -0.839 -0.756 1.584
H 2.333 -0.131 0.549
H -2.403 -1.009 -0.810
H -1.243 1.316 -0.927
H -0.247 -1.713 -1.973
H 0.437 0.127 -3.128

Bond lengths, start to saddle to product (Å; atoms in order): N2–C3 1.44, 1.53, 2.85; O4–H14 0.96, 1.37, 3.86; N2–H14 2.23, 1.21, 1.01